[R]CCO (loss of hydrogen): computed barriers against R (gas phase, electronic energies; products apart; closed-shell steps only; lowest routes found; from a machine-learned potential)

R = dihydroxyboryl: OCCB(O)O → O=CCB(O)O.[H][H]

| R | barrier (kcal/mol) | reaction energy (kcal/mol) |
|---|---|---|
| trimethylsilyl | 88.1 ± 0.5 | 20.5 ± 0.5 |
| silyl | 89.9 ± 0.3 | 22.2 ± 0.3 |
| methyl | 90.4 ± 0.2 | 23.2 ± 0.2 |
| ethyl | 90.5 ± 0.2 | 23.4 ± 0.2 |
| tert-butyl | 90.9 ± 0.3 | 23.2 ± 0.3 |
| chloromethyl | 91.1 ± 0.4 | 25.4 ± 0.3 |
| fluoromethyl | 91.2 ± 0.4 | 25.4 ± 0.3 |
| H | 91.5 ± 0.2 | 23.7 ± 0.2 |
| methoxymethyl | 91.6 ± 0.3 | 24.6 ± 0.2 |
| vinyl | 92.2 ± 0.2 | 25.8 ± 0.2 |
| isopropyl | 92.5 ± 0.3 | 23.3 ± 0.2 |
| dihydroxyboryl | 93.2 ± 0.4 | 19.6 ± 0.4 |
| methylthio | 93.6 ± 0.3 | 25.3 ± 0.3 |
| dimethylamino | 93.8 ± 0.4 | 27.2 ± 0.4 |
| bromo | 93.9 ± 0.3 | 28.1 ± 0.3 |
| aminomethyl | 94.0 ± 0.4 | 25.6 ± 0.3 |
| difluoromethyl | 94.2 ± 0.4 | 26.9 ± 0.4 |
| acetyl | 94.2 ± 0.3 | 28.5 ± 0.2 |
| trifluoromethoxy | 95.8 ± 0.6 | 29.2 ± 0.6 |
| cyano | 96.2 ± 0.3 | 28.4 ± 0.3 |
| chloro | 96.3 ± 0.3 | 28.6 ± 0.3 |
| trifluoromethyl | 97.1 ± 0.5 | 27.8 ± 0.5 |